[1,2] hydrogen shift, calculated reaction energy (gas phase, no zero-point energy; closed-shell steps only; from a machine-learned potential)

(reaction energy; eV)
- OC/C=[O+]/c1ccccc1 → [OH2+]/C=C/Oc1ccccc1: 0.87 ± 0.02
- C=C(C)C(=C)O/C=C1/NCO1 → C=C(C)C(=C)O[C]C1NCO1: 2.05 ± 0.03
- CC1CNC=NC1=O → CC1CN[C]NC1=O: 0.80 ± 0.02
- CCN(C)CCOC → C[CH-][NH+](C)CCOC: 2.47 ± 0.02
- NC#COC1CCP1 → N=C[C]OC1CCP1: 0.76 ± 0.02
- C[C@@H]1N=N[C@@H](C[SiH3])O1 → CC1=[NH+][N-]C(C[SiH3])O1: 1.00 ± 0.02
- CC1=C(S)C(F)(S)NN1 → C[C@@H]1[N-]N[C@@](F)(S)C1=[SH+]: 1.88 ± 0.09
- O=C(C#CF)CNO → O=C(C#CF)C[NH2+][O-]: 0.93 ± 0.02
- C/C(=N\O)C(=S)Br → C/C([NH+]=O)=C(/[S-])Br: 0.08 ± 0.02
- CCC(CC)OC#CN → CCC(CC)O[C]C=N: 0.56 ± 0.03
- CC1ON=CC(=O)O1 → CC1O[NH+]=C=C([O-])O1: 1.69 ± 0.02
- FC1S/C1=C1/NS1 → FC1S/C1=C1N=[SH]/1: 1.18 ± 0.02